Computed reactions and their energies (gas phase, electronic energies; products apart; ±1.8 kJ/mol)

From CC(=O)NCS

| product | reaction energy (kJ/mol) | kind |
|---|---|---|
| C=S.CC(=N)O | +141 |  |
| C/C(O)=N\CS | +57 | [1,3] hydrogen shift |
| CC(=O)[NH2+]C[S-] | +168 | [1,3] hydrogen shift |
| C=S.CC(N)=O | +97 |  |
| CC1(O)NCS1 | +97 |  |
| C=NC(C)=O.S | +126 | loss of hydrogen sulfide |
| C=C(O)NCS | +107 | [1,3] hydrogen shift |
| CC(=N)OCS | +66 | [1,3] shift of a group |
| C.O=C=NCS | +76 | loss of methane |